Partners for C1=C(C2CO2)CC1: lowest computed barriers found (electronic energies, gas phase; relative to separate molecules; from a machine-learned potential)

barrier and reaction energy in kJ/mol
methylborane → CB[C@H]1CC[C@@H]1[C@H]1CO1   -25 ± 3   -151 ± 3
isoprene → CC1=CC[C@]2([C@H]3CO3)CC[C@@H]2C1   107 ± 2   -196 ± 2
vinyl alcohol → O=CCC1(C2CO2)CCC1   114 ± 2   -145 ± 2
hydrogen chloride → ClC1(C2CO2)CCC1   140 ± 2   -98 ± 2
methyl vinyl ether → COCC[C@H]1CC=C1[C@H]1CO1   148 ± 2   -86 ± 2
methylenetrimethylphosphorane → CP1(C)(C)CC(C2=CCC2)CO1   157 ± 4   -238 ± 4
hydrazine → NNC(CO)C1=CCC1   167 ± 3   -141 ± 3
N,N-dimethylvinylamine → C[C@H](N(C)C)[C@]1([C@H]2CO2)C=CC1   170 ± 4   -70 ± 4
dimethylamine → CN(C)C1(C2CO2)CCC1   184 ± 3   -101 ± 3